Isomers by computed energy, kcal/mol (electronic energies, gas phase; best shapes found; from a machine-learned potential, ±0.8 kcal/mol)

CN1CONC(C)(N)C1(C)C  0.0
CC(=N)NOCN(C)C(C)C  6.9
C=C(C)C(C)(N)NOCNC  15.9